Calculated relative energies of isomers, kcal/mol (electronic energies, gas phase; best shapes found; ±0.6 kcal/mol)

O[C@]1(Cl)C[C@H](S)C=N1  0.0
N=CC(S)CC(=O)Cl  0.8
O[C@]1(Cl)C[C@@H]2S[C@@H]2N1  5.7

NC(Cl)C/C=C/C=O  0.0
N[C@H]1C[C@H](Cl)/C1=C/O  15.6
N/C=C1/[C@@H](O)C[C@@H]1Cl  16.2

CC(=S)C(=O)O  0.0
CC1SOC1=O  18.7
CC(=C=O)SO  30.2
C[C-]1[S+]2OC12O  45.5

CCC1(F)NCC1(C)C  0.0
C/C=C(\F)C(C)(C)CN  0.5
CC[C@]1(F)C[C@@]1(C)CN  10.4